Loss of methanethiol: 9 computed examples (electronic energies, gas phase; products apart; closed-shell steps only; machine-learned potential)

barrier, reaction energy in kcal/mol
COC(O)(CO)SC | COC(=O)CO.CS | 40 ± 1 | -2 ± 1
CCCC(O)(F)SC | CCCC(=O)F.CS | 43 ± 1 | 2 ± 1
CC[C@@](O)(SC)[C@@H](C)F | CCC(=O)C(C)F.CS | 48 ± 1 | 12 ± 1
CN/C(C)=C(\O)SC | CNC(C)=C=O.CS | 50 ± 1 | 27 ± 1
CS[C@@H]1C[C@@H](C)C(N)=C1Cl | CC1C=CC(Cl)=C1N.CS | 57 ± 2 | 23 ± 1
CC[C@@](O)(SC)[C@@H](C)F | C/C=C(/O)C(C)F.CS | 64 ± 1 | 23 ± 1
CCCC(O)(F)SC | CC/C=C(/O)F.CS | 69 ± 1 | 27 ± 1
CSC[C@@H](C)[C@@](C)([SiH3])NS | C=C(C)C(C)([SiH3])NS.CS | 72 ± 1 | 20 ± 1
CSCCS/N=C/N | C=CS/N=C/N.CS | 78 ± 1 | 23 ± 1